Calculated barriers (gas phase, electronic energies; machine-learned potential, ±0.7 kcal/mol)

CC/[C:1](C)=[N:2]\C/C([NH2:3])=[CH:4]\Cl → CC[C@:1]1(C)[NH:2]CC(=[NH:3])[C@@H:4]1Cl (rearrangement): broken N3–H5; formed C1–C4, N2–H5; activation energy 46 kcal/mol

C/C([CH2:1]C)=[N:2]/C/[C:3](N)=[CH:4]\Cl → C/C(=[CH:1]/C)[N:2]1C[C:3]1(N)[CH2:4]Cl (rearrangement): broken C1–H5; formed N2–C3, C4–H5; activation energy 54 kcal/mol

CC/C([CH3:1])=[N:2]\C/C(N)=C\Cl → CCC(=[CH2:1])[NH:2]C/C(N)=C\Cl ([1,3] hydrogen shift): broken C1–H3; formed N2–H3; activation energy 67 kcal/mol

CC/C(C)=N\[CH2:1]/C(=C\Cl)[NH2:2] → CC/C(C)=N\[CH-:1]/C(=C\Cl)[NH3+:2] ([1,3] hydrogen shift): broken C1–H3; formed N2–H3; activation energy 72 kcal/mol

C/C(=N/[CH2:3]/C(N)=C\Cl)[CH2:2][CH3:1] → CC(/N=[CH:3]/C(N)=C\Cl)=[CH2:2].[CH4:1] (loss of methane): broken C1–C2, C3–H4; formed C1–H4; activation energy 79 kcal/mol